Computed reactant, transition state and product (electronic energies, gas phase; ±6 kJ/mol)

C/C=C(/C)C(=S)ON → C/C=C(/C)C(=O)SN ([1,3] shift of a group)

Reactant (Å):
C 0.034 0.700 -1.996
C 0.536 -0.506 -1.270
C 0.491 -0.739 0.048
C 1.097 -1.955 0.684
C -0.130 0.236 0.978
S 0.639 0.898 2.261
O -1.389 0.480 0.622
N -2.142 1.353 1.480
H -0.851 0.455 -2.586
H -0.225 1.513 -1.322
H 0.793 1.059 -2.690
H 1.022 -1.261 -1.879
H 0.353 -2.497 1.270
H 1.900 -1.670 1.363
H 1.495 -2.621 -0.078
H -1.435 1.821 2.055
H -2.499 2.035 0.816

Transition state (Å), 160 kJ/mol above it:
C 0.054 0.581 -2.126
C 0.569 -0.575 -1.332
C 0.461 -0.798 -0.016
C 1.073 -1.998 0.648
C -0.270 0.167 0.876
S 0.429 0.572 2.341
O -1.364 0.611 0.471
N -1.933 1.819 2.082
H -0.777 0.264 -2.757
H -0.299 1.393 -1.498
H 0.836 0.956 -2.786
H 1.123 -1.321 -1.892
H 0.331 -2.543 1.231
H 1.864 -1.696 1.335
H 1.490 -2.668 -0.101
H -1.277 2.594 1.943
H -2.622 1.938 1.339

Product (Å), at -162 kJ/mol:
C -0.086 0.468 -2.448
C 0.467 -0.561 -1.518
C 0.324 -0.664 -0.186
C 0.996 -1.766 0.587
C -0.466 0.325 0.592
S -0.089 0.359 2.345
O -1.306 1.078 0.148
N -1.109 1.583 2.891
H -0.892 0.032 -3.042
H -0.485 1.331 -1.930
H 0.689 0.780 -3.149
H 1.079 -1.326 -1.986
H 0.271 -2.362 1.141
H 1.713 -1.372 1.309
H 1.534 -2.423 -0.092
H -0.884 2.455 2.429
H -2.071 1.360 2.666

Changing bonds at start, saddle and product (Å; atoms numbered as listed): O7–N8 1.44, 2.09, 2.80; S6–N8 2.92, 2.68, 1.68